Calculated reactions, lowest barriers found (gas phase, no zero-point energy; relative to the pair in contact; products in contact; from a machine-learned potential, ±0.4 kcal/mol)

Reactant: CCC#C[O-].F
Product: CC/C=C(\[O-])F
Reaction energy: -13.6 kcal/mol
Barrier: 11.8 kcal/mol

Reactant: CCC#C[O-].F
Product: C=C/C=C/[O-].F
Reaction energy: -6.5 kcal/mol
Barrier: 58.5 kcal/mol

Reactant: CCC#C[O-].F
Product: CC/C(F)=C\[O-]
Reaction energy: 8.9 kcal/mol
Barrier: 63.4 kcal/mol

Reactant: CCC#C[O-].F
Product: C/C=C/C=O.[F-]
Reaction energy: 5.2 kcal/mol
Barrier: 74.0 kcal/mol